Computed barriers and reaction energies (gas phase, electronic energies; relative to the pair in contact; products in contact; machine-learned potential, ±2 kJ/mol)

reactant: COCC(=O)[O:1][O-:2].[FH:3]
product: COCC(=O)[O-:1].[OH:2][F:3]
bonds: broken O1–O2, H4–F3; formed O2–H4, O2–F3
barrier: 154 kJ/mol
reaction energy: 56 kJ/mol